Computed barriers and reaction energies (gas phase, no zero-point energy; ±0.05 eV)

O=[N+:3]([NH:2]c1oc(-c2ccccc2)c[cH:1]1)[O-:4] → O=[N:3][O:4][CH:1]1C=C(c2ccccc2)OC1=[NH:2] ([2,3] sigmatropic shift): broken N2–N3; formed C1–O4; reaction energy -0.33 eV   barrier 1.26 eV

O=[N+]([NH:1]c1ccc(-c2ccccc2)o1)[O-:2] → [O-]/[N+](=[N:1]\c1ccc(-c2ccccc2)o1)[OH:2] ([1,3] hydrogen shift): broken N1–H3; formed O2–H3; reaction energy 0.17 eV   barrier 1.61 eV